Calculated reactions, lowest barriers found (gas phase, electronic energies; products apart; closed-shell steps only; machine-learned potential)

Start: NCOC1(N=S)C/C1=N/N

| product | barrier (eV) | reaction energy (eV) | kind |
|---|---|---|---|
| NCO/C(CC#[N+]N)=N\[S-] | 0.54 ± 0.10 | +0.24 ± 0.09 | ring opening |
| NCO/C(CC#[N+]N)=N/[S-] | 0.64 ± 0.09 | +0.18 ± 0.09 | ring opening |
| NCOC1=NS/C(=N\N)C1 | 0.69 ± 0.09 | -3.05 ± 0.09 | [1,3] shift of a group |
| N/N=C1/C/C1=N\S.NC=O | 1.56 ± 0.09 | -0.54 ± 0.09 |  |


Start: C1=C[C@H]2S[C@H]2N1

| product | barrier (eV) | reaction energy (eV) | kind |
|---|---|---|---|
| Sc1ccc[nH]1 | 1.15 ± 0.02 | -0.83 ± 0.02 |  |
| S=C1CC=CN1 | 1.22 ± 0.02 | -0.68 ± 0.02 |  |
| SC1C=CC=N1 | 1.28 ± 0.02 | -0.07 ± 0.02 |  |
| S=C1C=CNC1 | 1.56 ± 0.02 | -0.37 ± 0.02 |  |


Start: CC1(C)CCC([SiH3])C=N1

| product | barrier (eV) | reaction energy (eV) | kind |
|---|---|---|---|
| CC1(C)CCC([SiH2-])C=[NH+]1 | 2.75 ± 0.03 | +1.17 ± 0.03 | [1,4] hydrogen shift |
| C=C(C)CCC([SiH3])C=N | 2.94 ± 0.03 | +0.82 ± 0.03 |  |
| C.CC1=NC=C([SiH3])CC1 | 3.14 ± 0.03 | +0.59 ± 0.03 | loss of methane |
| C=C.CC(C)=N/C=C\[SiH3] | 3.19 ± 0.03 | +1.78 ± 0.03 | retro-[4+2] cycloaddition |
| CC(C)=CCC([SiH3])C=N | 3.94 ± 0.03 | +0.72 ± 0.03 |  |
| CC/C([SiH3])=C\N=C(C)C | 4.57 ± 0.03 | +0.62 ± 0.03 |  |


Start: O=C1CC2=C1N(O)C=N2

| product | barrier (eV) | reaction energy (eV) | kind |
|---|---|---|---|
| C=c1ncn(O)c1=C=O | 1.38 ± 0.03 | -0.03 ± 0.03 | ring opening |
| O=C1CC2=NC(O)N=C12 | 1.91 ± 0.03 | -0.80 ± 0.03 | [1,5] shift of a group |
| O=C1CC2=NC=NC12O | 2.67 ± 0.09 | -0.94 ± 0.03 | [1,5] shift of a group |
| OC1=CC2=C1N(O)C=N2 | 3.90 ± 0.03 | +1.85 ± 0.03 | [1,3] hydrogen shift |


Start: CO[C@]1(C)CC[C@@H]1S

| product | barrier (eV) | reaction energy (eV) | kind |
|---|---|---|---|
| C=C.CO/C(C)=C\S | 2.84 ± 0.09 | +0.98 ± 0.02 | retro-[2+2] cycloaddition |
| CCC(C)(C=S)OC | 3.06 ± 0.02 | -0.09 ± 0.02 |  |


Start: O=N[C@]12CC=C[C@H](C1)[SiH2]2

| product | barrier (eV) | reaction energy (eV) | kind |
|---|---|---|---|
| O=NC1([SiH3])C=CC=CC1 | 2.51 ± 0.03 | +0.06 ± 0.03 |  |